Calculated reactions (electronic energies, gas phase; machine-learned potential, ±0.7 kcal/mol)

**CO[C@@H](C(C)C)[C@@](C)(O)F**
1. COC(C(C)=O)C(C)C.F; Ea = 44 kcal/mol
2. CC(=O)F.COCC(C)C; Ea = 90 kcal/mol
3. C.COC(C(=O)F)C(C)C; Ea = 91 kcal/mol